Loss of acetic acid, calculated (electronic energies, gas phase; products apart; closed-shell steps only; ±0.4 kcal/mol)

barrier, reaction energy in kcal/mol
C=C(OC)OC(C)=O | C#COC.CC(=O)O | 59.1 | +39.5
CC(C)OC(C)(O)O | CC(=O)O.CC(C)O | 35.5 | -1.5
CC(=O)O[C@@]1(C)N[C@H]1C | CC(=O)O.CC1=NC1C | 35.5 | +20.4
CC(O)OC(=O)C=S | CC(=O)O.O=C=CS | 53.9 | +8.0